Computed reactions, easiest found (gas phase, no zero-point energy; reactants and products apart; closed-shell steps only)

reaction, reaction energy, barrier (kcal/mol)
[N-]=[N+]=C[C@@H]1CCC[C@@H](F)C1>>C=C1CCCC(F)C1.N#N,-49.0 ± 0.7,30.7 ± 0.7
[N-]=[N+]=C[C@@H]1CCC[C@@H](F)C1>>F[C@H]1C[C@@H]2C=NN[C@H](C1)C2,-14.4 ± 0.7,52.5 ± 0.7
[N-]=[N+]=C[C@@H]1CCC[C@@H](F)C1>>F[C@@H]1CCC[C@H]2C=NN[C@H]12,-10.3 ± 0.7,63.1 ± 0.8
C[C@@H](F)[C@H](N)F.N/C(=C/O)CO>>C[C@@H](F)[C@@H](F)N[C@H](O)[C-]([NH3+])CO,33.5 ± 0.8,52.3 ± 0.8
C[C@@H](F)[C@H](N)F.N/C(=C/O)CO>>C[C@@H](F)[C@](N)(F)[C@@](N)([CH-][OH2+])CO,48.7 ± 0.8,94.1 ± 0.9
C1NC[C@@H]2SSC[C@H]12>>SSCC1C=CNC1,14.3 ± 0.6,70.4 ± 0.6
C1NC[C@@H]2SSC[C@H]12>>[S-]SCC1=CC[NH2+]C1,35.2 ± 0.6,71.2 ± 0.6
C1NC[C@@H]2SSC[C@H]12>>S=C1CNCC1CS,17.9 ± 0.6,77.4 ± 2.1
C1NC[C@@H]2SSC[C@H]12>>C=NCC1CCSS1,15.1 ± 0.6,108.3 ± 0.6
C=C=C(N)CS.CCSCF>>C=C[C@@](N)(CS)[C@H](F)SCC,-35.0 ± 0.8,93.0 ± 0.8
C=CC(C=O)S/C=C/CO>>O=C/C=C/CC(C=S)CO,-6.5 ± 0.7,28.4 ± 0.7
C=CC(C=O)S/C=C/CO>>C=C/C=C/OC(C=S)CO,11.5 ± 0.7,33.1 ± 0.7
C=CC(C=O)S/C=C/CO>>C=C/C=C\OC(C=S)CO,10.7 ± 0.7,38.1 ± 0.7
C=CC(C=O)S/C=C/CO>>C/C=C/C=O.OCC=C=S,16.1 ± 0.7,45.9 ± 0.7
C=CC(C=O)S/C=C/CO>>C=C=CC=O.OCCC=S,27.4 ± 0.7,55.2 ± 0.7
C=CC(C=O)S/C=C/CO>>C=CC=C=O.OCCC=S,16.0 ± 0.7,60.5 ± 0.7
C=CC(C=O)S/C=C/CO>>C=C[C@@H](C=O)SC[C@@H]1CO1,11.9 ± 0.7,70.6 ± 0.7
COC(=O)/N=N/C1(C)CO1>>CO/C([O-])=N/[N+]1=C(C)OC1,-0.9 ± 0.7,38.3 ± 0.7
COC(=O)/N=N/C1(C)CO1>>CO/C([O-])=N\[N+]1=C(C)OC1,5.4 ± 0.7,39.8 ± 0.7
COC(=O)/N=N/C1(C)CO1>>COC(=O)N1COC(C)=N1,-40.2 ± 0.7,50.5 ± 2.1
COC(=O)/N=N/C1(C)CO1>>CC1([NH+]2COC([O-])=N2)CO1,4.9 ± 0.7,55.0 ± 0.7
COC(=O)/N=N/C1(C)CO1>>C=C(CO)/N=N/C(=O)OC,-9.4 ± 0.7,66.2 ± 0.7